Lowest calculated barriers found (gas phase, no zero-point energy; relative to separate molecules; products apart, ions in contact; closed-shell steps only; from a machine-learned potential)

{
  "reactant": "C#CC[C@@H]1C=CCC[C@@H]1C#N",
  "reactions_kj_mol": [
    {
      "product": "C#CC/C=C/C1CCC=C=N1",
      "barrier": 311,
      "reaction_energy": 261,
      "error": 3,
      "type": "[3,3] sigmatropic shift"
    },
    {
      "product": "C#CCC(C=C=N)/C=C\\C=C",
      "barrier": 332,
      "reaction_energy": 197,
      "error": 3
    },
    {
      "product": "C#CCC1C=CCCC1=C=N",
      "barrier": 389,
      "reaction_energy": 113,
      "error": 3
    },
    {
      "product": "N#C[C@H]1CC=C[C@H]2C=CC[C@H]21",
      "barrier": 405,
      "reaction_energy": -121,
      "error": 9
    },
    {
      "product": "N#C[C@H]1CC[C@@H]2C=CCC1=C2",
      "barrier": 536,
      "reaction_energy": 73,
      "error": 3
    }
  ]
}

{
  "reactant": "N[C@@H]1C=CCC[C@@H]1O",
  "reactions_kj_mol": [
    {
      "product": "N.OC1C=CC=CC1",
      "barrier": 230,
      "reaction_energy": 66,
      "error": 3,
      "type": "loss of ammonia"
    },
    {
      "product": "NC1C=CCC=C1.O",
      "barrier": 324,
      "reaction_energy": 61,
      "error": 2,
      "type": "loss of water"
    },
    {
      "product": "C=CCCC(O)C=N",
      "barrier": 343,
      "reaction_energy": 76,
      "error": 9
    },
    {
      "product": "O[C@H]1CCC[C@H]2N[C@@H]12",
      "barrier": 347,
      "reaction_energy": 49,
      "error": 2
    },
    {
      "product": "CC/C=C\\C(N)C=O",
      "barrier": 381,
      "reaction_energy": 66,
      "error": 2
    },
    {
      "product": "NC/C=C\\CCC=O",
      "barrier": 385,
      "reaction_energy": 77,
      "error": 2
    },
    {
      "product": "N=C1C=CCCC1.O",
      "barrier": 413,
      "reaction_energy": 19,
      "error": 2,
      "type": "loss of water"
    }
  ]
}

{
  "reactant": "C[C@@](F)(S)[C@]1(Br)CO1",
  "reactions_kj_mol": [
    {
      "product": "C[C@@]1(F)S[C@@]1(Br)CO",
      "barrier": 177,
      "reaction_energy": -54,
      "error": 2
    },
    {
      "product": "CC(=S)C1(Br)CO1.F",
      "barrier": 211,
      "reaction_energy": 46,
      "error": 2,
      "type": "loss of hydrogen fluoride"
    },
    {
      "product": "C=C(S)C1(Br)CO1.F",
      "barrier": 248,
      "reaction_energy": 58,
      "error": 2,
      "type": "loss of hydrogen fluoride"
    },
    {
      "product": "C[C@@](F)(S)[C@@H](Br)C=O",
      "barrier": 249,
      "reaction_energy": -86,
      "error": 9
    },
    {
      "product": "CO[C@@]1(Br)S[C@@]1(C)F",
      "barrier": 285,
      "reaction_energy": -15,
      "error": 2
    },
    {
      "product": "C=C(F)C1(Br)CO1.S",
      "barrier": 306,
      "reaction_energy": 99,
      "error": 9,
      "type": "loss of hydrogen sulfide"
    }
  ]
}

{
  "reactant": "C=C=COC.[CH2-][S+](C)C",
  "reactions_kj_mol": [
    {
      "product": "[CH2-]/C(=C\\OC)C[S+](C)C",
      "barrier": 96,
      "reaction_energy": -60,
      "error": 3,
      "type": "addition"
    },
    {
      "product": "C=C=C[O-].CC[S+](C)C",
      "barrier": 267,
      "reaction_energy": -113,
      "error": 3,
      "type": "substitution at carbon"
    }
  ]
}

{
  "reactant": "FCCN=S.N=N/C=C\\S",
  "reactions_kj_mol": [
    {
      "product": "FCCN([S-])/[NH+]=N\\C=C/S",
      "barrier": 35,
      "reaction_energy": -18,
      "error": 9,
      "type": "addition"
    },
    {
      "product": "NN(/C=C\\S)S/N=C/CF",
      "barrier": 47,
      "reaction_energy": -118,
      "error": 9,
      "type": "addition"
    },
    {
      "product": "N=NC(CS)S/N=C\\CF",
      "barrier": 91,
      "reaction_energy": -144,
      "error": 9,
      "type": "addition"
    }
  ]
}

{
  "reactant": "C=COCCl.COC(Br)C#N",
  "reactions_kj_mol": [
    {
      "product": "COC(Br)=C=NC(C)OCCl",
      "barrier": 192,
      "reaction_energy": 19,
      "error": 3,
      "type": "addition"
    },
    {
      "product": "COC(Br)/C(CC=O)=N/CCl",
      "barrier": 297,
      "reaction_energy": -107,
      "error": 9
    },
    {
      "product": "CC[C@@H](OCCl)O[C@@H](Br)C#N",
      "barrier": 319,
      "reaction_energy": -132,
      "error": 3
    }
  ]
}

{
  "reactant": "C/N=C(\\F)[SiH]1CS1",
  "reactions_kj_mol": [
    {
      "product": "F[SiH]1CS1.[C-]#[N+]C",
      "barrier": 59,
      "reaction_energy": -77,
      "error": 2
    }
  ]
}

{
  "reactant": "BrC1=N[C@@H]2O[C@H]12.NC1=NCCO1",
  "reactions_kj_mol": [
    {
      "product": "N=C1OCCN1[C@]1(Br)N[C@@H]2O[C@@H]21",
      "barrier": 23,
      "reaction_energy": -145,
      "error": 4,
      "type": "addition"
    }
  ]
}